Calculated reaction energies (gas phase, electronic energies; from a machine-learned potential, ±2 kJ/mol)

reactant: C=C1C[C@@H](C)[C@H]1C=S
product: C=CCC(=C)/C=C\S
reaction energy: -14 kJ/mol

reactant: C=C1C[C@@H](C)[C@H]1C=S
product: C[C@@H]1C[C@@H]2CSC=C21
reaction energy: -47 kJ/mol

reactant: C=C1C[C@@H](C)[C@H]1C=S
product: C=C1CC(C)/C1=C\S
reaction energy: -11 kJ/mol

reactant: C=C1C[C@@H](C)[C@H]1C=S
product: C[C@@H]1C=C2CSC[C@@H]21
reaction energy: -28 kJ/mol

reactant: COC1=CC(NS)O1
product: COC(=O)/C=C/NS
reaction energy: -167 kJ/mol

reactant: COC1=CC(NS)O1
product: COC(=O)/C=C\NS
reaction energy: -182 kJ/mol